Calculated reactions, lowest barriers found (gas phase, electronic energies; products apart; closed-shell steps only; from a machine-learned potential, ±3 kJ/mol)

reaction, barrier, reaction energy (kJ/mol)
C[C@](Cl)(C=O)[C@@H]1CCO1 -> C/C(Cl)=C\O.C1=COC1 | 249 | 172
C[C@](Cl)(C=O)[C@@H]1CCO1 -> C=C.CC(Cl)(C=O)C=O | 273 | 44
C[C@](Cl)(C=O)[C@@H]1CCO1 -> C=CC(C)(Cl)C=O.C=O | 283 | 55
C[C@](Cl)(C=O)[C@@H]1CCO1 -> CC(Cl)(C=O)/C=C/CO | 374 | -28
C[C@](Cl)(C=O)[C@@H]1CCO1 -> C[C@](Cl)(C=O)[C@@H]1[CH-]C[OH+]1 | 381 | 363
C[C@](Cl)(C=O)[C@@H]1CCO1 -> C=C[C@H](O)[C@@](C)(Cl)C=O | 408 | -35